Isomers, calculated energies in eV (gas phase, electronic energies; best shapes found; ±0.015 eV)

isomer,energy
CCNBO,0.00
BNC(C)O,1.69
C/C=[NH+]/[BH2-]O,1.69
C/C=N/[BH2-][OH2+],2.66